Isomers, calculated energies in eV (gas phase, no zero-point energy; best shapes found)

| isomer | energy |
|---|---|
| C=CC(C=C)=C(N)CC | 0.00 |
| C=C/C(N)=C(/C=C)CC | 0.02 ± 0.03 |
| C=CC(=C\C)/C(N)=C\C | 0.07 ± 0.03 |
| C=CC1(/C(N)=C\C)CC1 | 0.52 ± 0.03 |
| C=C[C@]1(N)/C(=C/C)[C@@H]1C | 1.07 ± 0.03 |

| isomer | energy |
|---|---|
| N/C(Br)=C1/COC(CF)N1 | 0.00 |
| N/C(Br)=C(CO)\N=C\CF | 0.24 ± 0.03 |
| N/C(Br)=C(CO)\N=C/CF | 0.44 ± 0.03 |

| isomer | energy |
|---|---|
| CCC(=O)SC(N)CF | 0.00 |
| CC[C@]1(O)N[C@@H](CF)S1 | 0.64 ± 0.03 |
| CCC(=O)[NH2+]C([S-])CF | 1.18 ± 0.03 |

| isomer | energy |
|---|---|
| CO[Si@H]1C[C@H](C)C=NS1 | 0.00 |
| CO[SiH2][C@H]1SN=C[C@H]1C | 0.88 ± 0.03 |
| CO[SiH2]C/C(C)=C\N=S | 2.03 ± 0.09 |
| CO[SiH2][C@H]1SN[C][C@H]1C | 2.39 ± 0.03 |
| CO[SiH2]/C=C(\C)CN=S | 2.50 ± 0.09 |
| CO[SiH2]C1[SH+][N-]C=C1C | 2.62 ± 0.03 |

| isomer | energy |
|---|---|
| C=C/C=C\CC(=O)F | 0.00 |
| C=C1CC=CC(F)O1 | 0.45 ± 0.02 |
| C=C1CC(F)C(=C)O1 | 0.58 ± 0.02 |
| C=C1C[C@H]2C[C@@]2(F)O1 | 1.05 ± 0.02 |
| CC(=O)CC1C=C1F | 2.27 ± 0.02 |
| C=C(O)CC1C=C1F | 2.76 ± 0.02 |

| isomer | energy |
|---|---|
| CC1=CC([SiH](S)C#N)=CCC1 | 0.00 |
| CC1=CCC=C([SiH](S)C#N)C1 | 0.04 ± 0.03 |
| C[C@@H]1C=CC=C([Si@@H](S)C#N)C1 | 0.07 ± 0.03 |
| C[C@H]1C=C([Si@@H](S)C#N)[C@@H]2C[C@H]12 | 0.56 ± 0.03 |
| C=C/C=C(\C=C\C)[SiH](S)C#N | 0.94 ± 0.03 |
| C[C@H]1C[C@]2(S[Si@H]2C#N)[C@@H]2C[C@H]12 | 1.01 ± 0.03 |

| isomer | energy |
|---|---|
| O=S(=O)(O)CC(F)(F)F | 0.00 |
| O=S(=O)(O)C(F)(F)CF | 0.93 ± 0.03 |
| O=S(O)(O)=CC(F)(F)F | 1.97 ± 0.03 |

| isomer | energy |
|---|---|
| C[C@@H]1[C@@H](CP)CC(=O)[C@@H]1C | 0.00 |
| C[C@H]1[C@@H](C)C(O)=C[C@@H]1CP | 0.49 ± 0.03 |
| CC(=O)[C@H](C)[C@H](C)/C=C/P | 0.75 ± 0.03 |
| C=C(O)[C@H](C)[C@H](C)/C=C/P | 1.24 ± 0.03 |

| isomer | energy |
|---|---|
| OCCN1CCC=N1 | 0.00 |
| C=C/C=N/NCCO | 0.72 ± 0.02 |
| C=CC/N=N/CCO | 0.93 ± 0.02 |

| isomer | energy |
|---|---|
| C[C@]1(Cl)C(=O)SC[C@H]1S | 0.00 |
| CSC(=O)C(C)(Cl)C=S | 0.98 ± 0.03 |
| COC(=S)C(C)(Cl)C=S | 1.61 ± 0.03 |